Loss of propene: 10 computed examples (gas phase, electronic energies; products apart; closed-shell steps only; machine-learned potential, ±0.5 kcal/mol)

barrier, reaction energy in kcal/mol
C=CCP(N)SC → C=CC.CSP=N: 43, +24
C=CCOC(C)C(C)C → C=CC.CC(=O)C(C)C: 45, -2
CCCBNC → BNC.C=CC: 51, +31
CC(=C=CPF)C(C)C → C=CC.CC#CCPF: 60, +26
CC(C)OC(C)Cl → C=CC.CC(O)Cl: 65, +20
CCCOCOC(C)(C)C#N → C=CC.CC(C)(C#N)OCO: 70, +15
CCCC(C)(C#N)CCBr → C=CC.CC(=C=N)CCBr: 73, +50
CCCCSC(C)C → C=CC.CCCCS: 73, +24
CC(C)N1CNC1 → C1NCN1.C=CC: 74, +26
C=C(C)C(F)(S)Cl → C=CC.FC(=S)Cl: 83, +20